Isomers by computed energy, kcal/mol (gas phase, electronic energies; best shapes found; machine-learned potential, ±0.6 kcal/mol)

isomer,energy
O=C=C1CC(O)O[SiH2]1,0
O=C1CC([SiH3])C(=O)O1,2
O=C1CC([SiH3])=C(O)O1,18
O=C=C([SiH3])CC(=O)O,19
O=C1OC(O)C=C1[SiH3],20
O=C1OC(O)CC1=[SiH2],37